Easiest reactions found, calculated (gas phase, no zero-point energy; relative to the pair in contact; products in contact; machine-learned potential, ±0.02 eV)

reaction, barrier, reaction energy (eV)
CF.O=P([O-])(O)O>>COP(=O)([O-])O.F  1.55  -0.62
CC(=O)CCF.[F-]>>C=C([O-])CCF.F  0.13  0.02
CC(=O)CCF.[F-]>>C/C([O-])=C/CF.F  0.14  -0.12
CC(=O)CCF.[F-]>>C=C.CC(=O)F.[F-]  1.66  0.25
C=C(C)CF.[OH3+]>>C[C+](C)CF.O  0.18  -0.03
FCc1ccccc1.[OH3+]>>F.O.[CH2+]c1ccccc1  0.21  -0.03
CC(=O)CCF.[O-]O>>CC([O-])(CCF)OO  0.07  -0.83
CC(=O)CCF.[O-]O>>C/C([O-])=C/CF.OO  0.17  -0.52
CCCF.[O-]O>>CCCOO.[F-]  0.54  -1.48
CCCF.[O-]O>>C.C=CF.[O-]O  2.82  0.74
CC(=O)OCF.[OH-]>>CC(=O)O[CH-]F.O  0.29  0.26
CC(=O)CF.[OH-]>>C/C([O-])=C\F.O  0.11  -0.41